Isomers, calculated energies in kcal/mol (electronic energies, gas phase; best shapes found; machine-learned potential, ±0.8 kcal/mol)

| isomer | energy |
|---|---|
| CC=C=C(CC)C(=N)N | 0.0 |
| CC#CC(CC)=C(N)N | 3.8 |
| CC#C/C(CC)=C(/[NH-])[NH3+] | 42.4 |

---

| isomer | energy |
|---|---|
| CCC(C)C/N=C(/C)SC=O | 0.0 |
| C=C(NCC(C)CC)SC=O | 4.1 |
| CC[C@H](C)/C=N\[C@@]1(C)S[C@H]1O | 8.2 |
| CC[C@H](C)/C=N\[C@]1(C)S[C@@H]1O | 9.7 |